Lowest calculated barriers found (electronic energies, gas phase; products apart; closed-shell steps only; ±0.7 kcal/mol)

From CS[C@](C)(N)C[C@H](F)N(N)S
- CS[C@](C)(N)C[C@H](F)N([NH3+])[S-]: ΔE 25 kcal/mol, barrier 36 kcal/mol
- CSC(C)(N)/C=C/N(N)S.F: ΔE 21 kcal/mol, barrier 46 kcal/mol
- CC(=N)CC(F)N(N)S.CS: ΔE 23 kcal/mol, barrier 49 kcal/mol
- C/C(N)=C/C(F)N(N)S.CS: ΔE 19 kcal/mol, barrier 60 kcal/mol
- CSC(C)(N)C[C-](F)N([NH3+])S: ΔE 74 kcal/mol, barrier 75 kcal/mol


From C/C=C1\C(=O)COC1(C)N
- C/C=C(/C(C)=N)C(=O)CO: ΔE 9 kcal/mol, barrier 56 kcal/mol


From C/C(O)=C/C(Cl)CF
- CC(=O)/C=C/CF.Cl: ΔE 9 kcal/mol, barrier 17 kcal/mol
- C=C(O)/C=C/CF.Cl: ΔE 18 kcal/mol, barrier 43 kcal/mol
- C/C(O)=C/C(F)CCl: ΔE -2 kcal/mol, barrier 54 kcal/mol
- CC(=O)CC(Cl)CF: ΔE -10 kcal/mol, barrier 59 kcal/mol
- C=C(Cl)/C=C(/C)O.F: ΔE 8 kcal/mol, barrier 65 kcal/mol
- CC(=O)/C=C/Cl.CF: ΔE 17 kcal/mol, barrier 70 kcal/mol


From CC/C(=C(\C)N)[C@]1(C)N[C@@H]1C
- C.CC/C(C(C)=N)=C1\NC1C: ΔE 26 kcal/mol, barrier 76 kcal/mol